Calculated reactions (electronic energies, gas phase; machine-learned potential, ±3 kJ/mol)

reactant: C/N=N\C(=O)C(C)(O)OC
product: C=N/N=C(\O)C(C)(O)OC
barrier: 140 kJ/mol

reactant: C/N=N\C(=O)C(C)(O)OC
product: C=[N+]=[N-].COC(C)(O)C=O
barrier: 199 kJ/mol

reactant: C/N=N\C(=O)C(C)(O)OC
product: C/N=N\C(=O)C(C)=O.CO
barrier: 206 kJ/mol

reactant: C=C(N)/C(=N\C)P(C)C(C)=O
product: C=N/C(=C(\C)N)P(C)C(C)=O
barrier: 153 kJ/mol

reactant: C=C(N)/C(=N\C)P(C)C(C)=O
product: C/N=C1\C(=N)CC(C)(O)P1C
barrier: 156 kJ/mol

reactant: C=C(N)/C(=N\C)P(C)C(C)=O
product: C/N=C(\C(C)=N)P(C)C(C)=O
barrier: 278 kJ/mol

reactant: C=C(N)/C(=N\C)P(C)C(C)=O
product: C=[NH+]/C(C(=C)N)=P(\C)=C(\C)[O-]
barrier: 285 kJ/mol

reactant: C=C(N)/C(=N\C)P(C)C(C)=O
product: C=N/C(=P/C)C(=C)N.CC=O
barrier: 302 kJ/mol